Calculated reactions, lowest barriers found (gas phase, electronic energies; relative to separate molecules; products apart, ions in contact; closed-shell steps only; from a machine-learned potential)

# CC(=O)NCC#N.N
1. CC(N)(O)NCC#N; ΔE = 5 ± 1 kcal/mol, barrier 41 ± 1 kcal/mol  (addition)
2. CC(N)=O.N#CCN; ΔE = 2 ± 1 kcal/mol, barrier 49 ± 1 kcal/mol
3. CC(=O)NCC(=N)N; ΔE = -15 ± 1 kcal/mol, barrier 51 ± 1 kcal/mol  (addition)
4. C.N#CCNC(N)=O; ΔE = -6 ± 1 kcal/mol, barrier 84 ± 1 kcal/mol


# C=[N+]=[N-].CC#N
1. CC1=NN=NC1; ΔE = -11 ± 1 kcal/mol, barrier 21 ± 1 kcal/mol  ([3+2] cycloaddition)
2. CC1=NCN=N1; ΔE = -25 ± 1 kcal/mol, barrier 23 ± 1 kcal/mol  ([3+2] cycloaddition)
3. CC1=NC1.N#N; ΔE = -31 ± 1 kcal/mol, barrier 30 ± 1 kcal/mol


# CC(=O)N1C=N1.NC(S)=C=CCN1OS1
1. CC(O)(/C(=C\CN1OS1)C(=N)S)N1C=N1; ΔE = -26 ± 1 kcal/mol, barrier 10 ± 1 kcal/mol  (addition)
2. CC(O)(NC(S)=C=CCN1OS1)N1C=N1; ΔE = -5 ± 1 kcal/mol, barrier 32 ± 1 kcal/mol  (addition)


# CC(C)CC#N.CN(C)C
1. CC(C)C[N+](C)(C)C.[C-]#N; ΔE = 39 ± 1 kcal/mol, barrier 87 ± 1 kcal/mol  (substitution at carbon)
2. CC(C)CC(=N)CN(C)C; ΔE = -6 ± 1 kcal/mol, barrier 96 ± 1 kcal/mol  (addition)


# C=COC.CC#N
1. C=C=NC(C)OC; ΔE = 6 ± 1 kcal/mol, barrier 41 ± 1 kcal/mol  (addition)
2. C=C=NCCOC; ΔE = 13 ± 1 kcal/mol, barrier 55 ± 1 kcal/mol  (addition)
3. COC1CC(C)=N1; ΔE = 1 ± 1 kcal/mol, barrier 63 ± 1 kcal/mol  ([2+2] cycloaddition)
4. CC(=N)CC1CO1; ΔE = -2 ± 1 kcal/mol, barrier 68 ± 1 kcal/mol
5. C/N=C(/C)CC=O; ΔE = -15 ± 1 kcal/mol, barrier 77 ± 2 kcal/mol
6. C=COCC(C)=N; ΔE = -5 ± 1 kcal/mol, barrier 78 ± 1 kcal/mol  (addition)


# CC(C)(N)OCCCl
1. CC(C)=N.OCCCl; ΔE = 13 ± 1 kcal/mol, barrier 48 ± 1 kcal/mol
2. C=C(C)N.OCCCl; ΔE = 17 ± 1 kcal/mol, barrier 48 ± 1 kcal/mol
3. CC1(C)[NH2+]CCO1.[Cl-]; ΔE = -4 ± 1 kcal/mol, barrier 54 ± 1 kcal/mol  (loss of chloride)
4. C=COC(C)(C)N.Cl; ΔE = 15 ± 1 kcal/mol, barrier 60 ± 1 kcal/mol  (loss of hydrogen chloride)
5. CC(C)=O.NCCCl; ΔE = 6 ± 1 kcal/mol, barrier 73 ± 1 kcal/mol  (loss of acetone)
6. C=C(C)OCCCl.N; ΔE = 17 ± 1 kcal/mol, barrier 73 ± 1 kcal/mol  (loss of ammonia)
7. C=CCl.CC(C)(N)O; ΔE = 15 ± 1 kcal/mol, barrier 73 ± 1 kcal/mol
8. C.CC(=N)OCCCl; ΔE = 6 ± 1 kcal/mol, barrier 96 ± 1 kcal/mol  (loss of methane)


# CC1=C(N)COC1(C)C
1. C=C(C)/C(C)=C(/N)CO; ΔE = 15 ± 1 kcal/mol, barrier 66 ± 1 kcal/mol
2. C.Cc1occ(N)c1C; ΔE = 6 ± 1 kcal/mol, barrier 70 ± 1 kcal/mol  (loss of methane)


# C/N=C1\N=C(C)CC(C)S1
1. C=CC/C(C)=N\C(=S)NC; ΔE = 7 ± 1 kcal/mol, barrier 53 ± 1 kcal/mol
2. CN=C=N/C(C)=C\C(C)S; ΔE = 18 ± 1 kcal/mol, barrier 57 ± 1 kcal/mol
3. C=NC1=N[C@H](C)C[C@@H](C)S1; ΔE = 3 ± 1 kcal/mol, barrier 76 ± 1 kcal/mol  ([1,5] hydrogen shift)
4. C/N=C1\[N-]C(C)(C)C(C)=[S+]1; ΔE = 36 ± 1 kcal/mol, barrier 84 ± 1 kcal/mol